[1,5] hydrogen shift, calculated barrier and reaction energy (electronic energies, gas phase; closed-shell steps only; from a machine-learned potential, ±0.5 kcal/mol)

barrier, reaction energy in kcal/mol
CC(=O)/N=C/C=C\S | CC(=O)N/C=C\C=S | 3.8 | -15.1
BN(/N=C/C=C\O)SC | BN(N/C=C\C=O)SC | 8.1 | +1.9
C=C/C=N\CC | C/C=C\N=C\C | 35.2 | -6.6
C/N=C\C=C\C#N | C=N/C=C\CC#N | 38.0 | -0.9
C#CC/C=C/C=N | C#C/C=C/C=C\N | 64.7 | -4.0
C=C/C=N\C#N | C=C=CN=C=N | 68.5 | +23.9
OB(O)/N=C/C=C/CCl | OB(O)N/C=C/C=C/Cl | 77.2 | -8.7
CC/C=C/C=N/[SiH3] | C/C=C\C=C\N[SiH3] | 80.0 | -3.9
C/C=C/C=N | C=C/C=C/N | 83.5 | +2.4
FC/N=C/C=C\S | F/C=N\C=C\CS | 94.1 | +1.1